Computed reactions and barriers (gas phase, no zero-point energy; reactants and products apart; closed-shell steps only; from a machine-learned potential)

C1N=C1C(=[CH2:3])[CH3:4].CC(O)[C:1](F)=[NH:2]>>C[C@H](O)[C@@H:1](F)[NH:2][CH2:3]C(C1=NC1)=[CH2:4]
broken C4–H5; formed C1–H5, N2–C3
ΔE -6.8 ± 0.8 kcal/mol, barrier 48.6 ± 0.8 kcal/mol

CC(O)C(F)=[NH:1].C[C:3](C1=NC1)=[CH2:2]>>CC(O)/C(F)=[N:1]/[C:3](C)(C1=NC1)[CH3:2]
broken N1–H4; formed N1–C3, H4–C2
ΔE -15.3 ± 0.8 kcal/mol, barrier 59.7 ± 0.8 kcal/mol

* * *

FC1=C[NH:1][O:2]1>>FC(C=[NH:1])=[O:2]
broken N1–O2
ΔE -76.0 ± 0.3 kcal/mol, barrier 14.7 ± 0.3 kcal/mol

F[C:1]1=[CH:2]NO1>>F[CH:1]1ON[C:2]1
broken C2–H3; formed C1–H3
ΔE 25.5 ± 0.4 kcal/mol, barrier 62.4 ± 0.4 kcal/mol

* * *

CC(C)(C)[CH2:2]C=C=[CH:1][O:3]C(F)(F)F>>CC(C)(C)/[CH:2]=C\C#[CH:1].FC(F)(F)[OH:3]
broken C1–O3, C2–H4; formed O3–H4
ΔE 10.8 ± 0.9 kcal/mol, barrier 66.6 ± 0.9 kcal/mol